Loss of ethylene: 6 computed examples (electronic energies, gas phase; closed-shell steps only)

(barrier; kJ/mol)
- CCC(C)C1=C(C)C1 → C/C=C1\CC1C.C=C: 232 ± 2
- CCC(C)C1=C(C)C1 → C/C=C1/CC1C.C=C: 232 ± 2
- C=CC(C)(O)CO → C=C.CC(=O)CO: 374 ± 1
- CCN(C(C)=O)N(C)C → C=C.CC(=O)NN(C)C: 355 ± 3
- CCSC#C[SiH2]C(C)=O → C=C.CC(=O)[SiH2]C=C=S: 176 ± 3
- CCC/N=N/C(=C=N)CO → C=C.C=NNC(=C=N)CO: 238 ± 3